Easiest reactions found, calculated (gas phase, no zero-point energy; relative to separate molecules; products apart, ions in contact; from a machine-learned potential, ±3 kJ/mol)

CC#CC(=O)S.N=C1CC1(N)O

| product | barrier (kJ/mol) | reaction energy (kJ/mol) | kind |
|---|---|---|---|
| CC(=C=C([O-])S)/[NH+]=C1\CC1(N)O | 77 | 49 | addition |

OCCC1=CNC1

| product | barrier (kJ/mol) | reaction energy (kJ/mol) | kind |
|---|---|---|---|
| C=C(C=N)CCO | 128 | -102 | ring opening |
| C=C1CNC1.C=O | 199 | 83 | loss of formaldehyde |
| OCCC1C=[NH+][CH-]1 | 240 | 139 | [1,2] hydrogen shift |
| O=CCC1CNC1 | 241 | -56 |  |
| C1CC2(CNC2)O1 | 317 | 14 |  |

C=C[C@@H]1C(CO)=N[C@@]1(C)F

| product | barrier (kJ/mol) | reaction energy (kJ/mol) | kind |
|---|---|---|---|
| C=C/C=C(CO)/N=C(\C)F | 115 | -36 | ring opening |
| C=C(F)/N=C(\C=C/C)CO | 206 | -5 |  |
| C=CC1C(C)=N/C1=C\O.F | 269 | 60 | loss of hydrogen fluoride |
| C=CC1C(=C)N=C1CO.F | 272 | 85 | loss of hydrogen fluoride |
| C=O.[C-]#[N+]C(C)(F)CC=C | 320 | 89 | loss of formaldehyde |

C#CC(O)=S.C1CC2(CN2)N1

| product | barrier (kJ/mol) | reaction energy (kJ/mol) | kind |
|---|---|---|---|
| C#CC(=O)[S-].CNC1=[NH+]CC1 | 185 | -117 |  |